Calculated reactions, lowest barriers found (gas phase, no zero-point energy; products apart; from a machine-learned potential)

{
 "reactant": "CC(Cl)(C=S)C(=O)F",
 "reactions_kcal_mol": [
  {
   "product": "C/C(Cl)=C\\SC(=O)F",
   "barrier": 51.3,
   "reaction_energy": -5.8,
   "error": 0.6,
   "type": "[1,3] shift of a group"
  },
  {
   "product": "C=C(C=S)C(=O)F.Cl",
   "barrier": 57.2,
   "reaction_energy": 10.9,
   "error": 0.7,
   "type": "loss of hydrogen chloride"
  },
  {
   "product": "CC(=C=S)C(=O)F.Cl",
   "barrier": 68.5,
   "reaction_energy": 7.8,
   "error": 2.1,
   "type": "loss of hydrogen chloride"
  },
  {
   "product": "O=C(F)C(C=S)CCl",
   "barrier": 77.9,
   "reaction_energy": -1.1,
   "error": 0.6
  }
 ]
}